Easiest reactions found, calculated (electronic energies, gas phase; reactants and products apart; closed-shell steps only)

reactant: CCCC=N.S=C1CC=CS1
product: CCCC=N.Sc1cccs1
barrier: 0.59 ± 0.03 eV
reaction energy: -0.38 ± 0.03 eV

reactant: CCCC=N.S=C1CC=CS1
product: CCCCNC1C=CC(=S)S1
barrier: 1.67 ± 0.03 eV
reaction energy: -0.78 ± 0.03 eV

reactant: CCCC=N.S=C1CC=CS1
product: CC/C=C/NC1CCC(=S)S1
barrier: 1.69 ± 0.03 eV
reaction energy: -0.71 ± 0.03 eV

reactant: C/C(CO)=C(\F)C(C)O
product: C=C(C)[C@@](O)(F)[C@@H](C)O
barrier: 2.56 ± 0.03 eV
reaction energy: -0.53 ± 0.03 eV

reactant: C/C(CO)=C(\F)C(C)O
product: C=C/C(F)=C(/C)CO.O
barrier: 3.09 ± 0.03 eV
reaction energy: 0.51 ± 0.03 eV

reactant: C/C(CO)=C(\F)C(C)O
product: C[C@@H](CO)[C@@]1(F)O[C@@H]1C
barrier: 3.18 ± 0.03 eV
reaction energy: 0.08 ± 0.03 eV

reactant: C/C(CO)=C(\F)C(C)O
product: CC(O)=C=C(C)CO.F
barrier: 3.26 ± 0.03 eV
reaction energy: 0.90 ± 0.03 eV

reactant: C/C(CO)=C(\F)C(C)O
product: C[C@@H](O)[C@H](F)[C@]1(C)CO1
barrier: 3.29 ± 0.03 eV
reaction energy: 0.34 ± 0.03 eV

reactant: C/C(CO)=C(\F)C(C)O
product: C/C(=C\F)CO.CC=O
barrier: 3.70 ± 0.03 eV
reaction energy: 0.64 ± 0.03 eV

reactant: C/C(CO)=C(\F)C(C)O
product: C/C=C(\F)C(C)O.C=O
barrier: 3.87 ± 0.03 eV
reaction energy: 0.80 ± 0.03 eV

reactant: C/C(CO)=C(\F)C(C)O
product: C.C/C(CO)=C(\F)C=O
barrier: 3.92 ± 0.03 eV
reaction energy: 0.44 ± 0.03 eV

reactant: CB1OC(C)(C)/C1=C\CBr
product: CB=O.CC(C)=C=CCBr
barrier: 1.90 ± 0.03 eV
reaction energy: 0.61 ± 0.03 eV

reactant: CB1OC(C)(C)/C1=C\CBr
product: C=CC1(Br)B(C)OC1(C)C
barrier: 2.08 ± 0.09 eV
reaction energy: 0.06 ± 0.03 eV

reactant: CB1OC(C)(C)/C1=C\CBr
product: C=C(C)OB(C)/C=C\CBr
barrier: 3.17 ± 0.03 eV
reaction energy: 0.15 ± 0.03 eV

reactant: CC(C)COCCl
product: CC1(C)COC1.Cl
barrier: 3.17 ± 0.02 eV
reaction energy: 0.92 ± 0.02 eV

reactant: CC(C)COCCl
product: C=O.CCC(C)Cl
barrier: 3.33 ± 0.02 eV
reaction energy: 0.48 ± 0.02 eV

reactant: CC(C)COCCl
product: CC(C)C=O.CCl
barrier: 3.79 ± 0.02 eV
reaction energy: 0.29 ± 0.02 eV

reactant: CC(C)COCCl
product: CC(C)C.O=CCl
barrier: 4.23 ± 0.09 eV
reaction energy: 0.05 ± 0.02 eV

reactant: [O-]C1=C=CN=[N+]=C1F
product: O=C=C1C=NN=C1F
barrier: 0.17 ± 0.09 eV
reaction energy: -2.65 ± 0.09 eV

reactant: C#CC(C)NC.OC1=C[C]SC1
product: C=C(OC1=C[C]SC1)C(C)NC
barrier: 1.89 ± 0.04 eV
reaction energy: -1.23 ± 0.04 eV